Calculated reactions, lowest barriers found (gas phase, no zero-point energy; products apart, ions in contact; closed-shell steps only)

C=C1C=C(S)O1

| product | barrier (kJ/mol) | reaction energy (kJ/mol) | kind |
|---|---|---|---|
| C=C=CC(=O)S | 96 ± 2 | -90 ± 2 | ring opening |
| C=C(O)C=C=S | 196 ± 2 | -76 ± 2 |  |

C=C(F)C(=O)SCC

| product | barrier (kJ/mol) | reaction energy (kJ/mol) | kind |
|---|---|---|---|
| C=C.C=C(F)C(O)=S | 232 ± 2 | 128 ± 2 | loss of ethylene |
| C=C(F)C(=S)OCC | 257 ± 2 | 51 ± 2 | [1,3] shift of a group |
| CC(F)=C=O.CC=S | 263 ± 2 | 195 ± 2 |  |
| CCCC1(F)SC1=O | 363 ± 9 | 38 ± 2 |  |
| C=C(F)C=O.C=CS | 386 ± 9 | 154 ± 2 |  |

CC1NNCC1=O

| product | barrier (kJ/mol) | reaction energy (kJ/mol) | kind |
|---|---|---|---|
| CC(=O)C(C)N=N | 243 ± 2 | 10 ± 2 |  |
| CC1=C([O-])C[NH2+]N1 | 247 ± 2 | 180 ± 2 | hydrogen shift |
| CC1=C(O)CNN1 | 346 ± 2 | 36 ± 2 | [1,3] hydrogen shift |
| C[C@H]1N2NC[C@]12O | 354 ± 2 | 151 ± 2 |  |
| C[C@H]1NN2C[C@@]12O | 358 ± 2 | 148 ± 2 |  |

C/C=C(/N)C1(C)CCCC1

| product | barrier (kJ/mol) | reaction energy (kJ/mol) | kind |
|---|---|---|---|
| CCC(=N)C1(C)CCCC1 | 251 ± 3 | -27 ± 3 | [1,3] hydrogen shift |

C=C[C@](Cl)(NC)[C@H](C)N[SiH3]

| product | barrier (kJ/mol) | reaction energy (kJ/mol) | kind |
|---|---|---|---|
| C=C/C(=[NH+]\C)C(C)N[SiH3].[Cl-] | 76 ± 3 | 29 ± 3 | dissociation |
| C/C=C(\Cl)NC.C/C=N/[SiH3] | 238 ± 3 | 94 ± 3 |  |
| C[C@H](N[SiH3])[C@]1(Cl)CCCN1 | 411 ± 3 | -87 ± 3 |  |

NC1=[NH+][Si-](O)CCC1

| product | barrier (kJ/mol) | reaction energy (kJ/mol) | kind |
|---|---|---|---|
| NC1=N[SiH](O)CCC1 | 151 ± 2 | -155 ± 2 | [1,2] hydrogen shift |
| NC1(/[NH+]=[Si-]\O)CCC1 | 168 ± 2 | 38 ± 2 | [1,3] shift of a group |
| N=C1CCC[Si-](O)[NH2+]1 | 223 ± 2 | 38 ± 2 | [1,3] hydrogen shift |
| CCC/C(N)=[NH+]/[Si-]=O | 229 ± 2 | -34 ± 2 |  |
| CCCC(N)=[N+]=[Si-]O | 231 ± 2 | -34 ± 2 |  |

C=C(BC)N(C)CC

| product | barrier (kJ/mol) | reaction energy (kJ/mol) | kind |
|---|---|---|---|
| C=C.CB/C(C)=N/C | 257 ± 2 | 98 ± 2 | loss of ethylene |
| C=C.C=C(BC)NC | 316 ± 2 | 105 ± 2 | loss of ethylene |

NC(CF)CC=S

| product | barrier (kJ/mol) | reaction energy (kJ/mol) | kind |
|---|---|---|---|
| C=CS.N=CCF | 159 ± 2 | 96 ± 2 |  |
| FC/C=C/C=S.N | 216 ± 2 | 50 ± 2 | loss of ammonia |
| NC(/C=C\S)CF | 267 ± 2 | 6 ± 2 | [1,3] hydrogen shift |
| NC(F)CCC=S | 278 ± 2 | -35 ± 2 |  |
| C=C(N)CC=S.F | 281 ± 2 | 28 ± 2 | loss of hydrogen fluoride |